Calculated reaction energies (gas phase, electronic energies; reactants and products apart; closed-shell steps only; machine-learned potential)

reaction, reaction energy (kJ/mol)
CC1=C(NN)C(O)OOC1>>C[C@]1([C@]2(NN)O[C@@H]2O)CO1,-120 ± 3
CC1=C(NN)C(O)OOC1>>C/C(COO)=C(/C=O)NN,+52 ± 3
CC1=C(NN)C(O)OOC1>>C/C(=C/O)[C@]1(NN)O[C@H]1O,-179 ± 3
CC1=C(NN)C(O)OOC1>>C[C@H]1COO[C@@H](O)/C1=N\N,-36 ± 3
CC1=C(NN)C(O)OOC1>>C=C1COOC=C1NN.O,+82 ± 3
C=CCC1(F)C=CCB1N>>C=CCC1C=C(F)B(N)C1,-18 ± 3
C=CCC1(F)C=CCB1N>>C=CC/C(F)=C\C=C/BN,+66 ± 3
C=CCC1(F)C=CCB1N>>C=C=C.NB1CCC=C1F,+130 ± 3
C=CCC1(F)C=CCB1N>>C=C/C=C1/C=CCB1N.F,+9 ± 3
C=CCC1(F)C=CCB1N>>FC12C=CCB1NCCC2,-47 ± 3
CC(N)C1=C(Cl)NC1>>C=C(C(=N)Cl)C(C)N,-92 ± 2
CC(N)C1=C(Cl)NC1>>C/C=C1\CN=C1Cl.N,+22 ± 2
CC(N)C1=C(Cl)NC1>>C[C@H](N)[C@]12CN1[C@@H]2Cl,+55 ± 2
C=CNC(=C)Br.OCC1=CSC1>>C=C/N=C(\Br)CC1(CO)CSC1,-154 ± 4
C[C@]1(N)CO[C@@H]1O>>CC(N)(C=O)CO,-55 ± 2
C[C@]1(N)CO[C@@H]1O>>C=C(C)N.O=CO,-51 ± 2
C[C@]1(N)CO[C@@H]1O>>C/C(N)=C\O.C=O,+76 ± 2
C[C@]1(N)CO[C@@H]1O>>COC(O)C(C)=N,-28 ± 2
C[C@]1(N)CO[C@@H]1O>>CC(=N)COCO,-17 ± 2
CNCCN=C=C(C)CS>>CNCC[NH+]=C=C(C)C[S-],+150 ± 3
CNCCN=C=C(C)CS>>C=CNC.CC(C#N)CS,-46 ± 3
CNCCN=C=C(C)CS>>CNCC[N+]#CC(C)C[S-],+156 ± 3
CNCCN=C=C(C)CS>>C=N/C=C(\C)CS.C=NC,+51 ± 3
N[C@]1(Br)CO[C@H]1O>>Br.NC1=COC1O,+128 ± 2
N[C@]1(Br)CO[C@H]1O>>NC(Br)(C=O)CO,-56 ± 2
N[C@]1(Br)CO[C@H]1O>>C=O.N/C(Br)=C/O,+90 ± 2
N[C@]1(Br)CO[C@H]1O>>COC(O)C(=N)Br,-7 ± 2
C/C(BN=C=C=S)=C\CN>>CC1=[BH-][N+]#CC(=S)C1CN,+74 ± 9
C/C(BN=C=C=S)=C\CN>>C=CC(=C)BN=C=C=S.N,+53 ± 9
COC(N)C#N>>CO.N#CC=N,+77 ± 2
COC(N)C#N>>C=O.N=C=CN,+172 ± 2
COC(N)C#N>>COC1=NC1N,+125 ± 2
COC(N)C#N>>CN.N#CC=O,+71 ± 2
COC(N)C#N>>NC1[C]NCO1,+132 ± 2
CC(=O)SN(N)S>>CC(O)=S.N=NS,+35 ± 2
CC(=O)SN(N)S>>CC(=O)SN([NH3+])[S-],+91 ± 2
C[C@]12OC(=O)O[C@H]1O2>>CC(=O)C=O.O=C=O,-78 ± 1
[BH3-]/[NH+]=C\COC(F)(F)F>>BNCCOC(F)(F)F,-138 ± 3
[BH3-]/[NH+]=C\COC(F)(F)F>>BN/C=C/OC(F)(F)F.[H][H],+13 ± 3
[BH3-]/[NH+]=C\COC(F)(F)F>>FC(F)(F)OCC1[BH2-][NH2+]1,-45 ± 3
[BH3-]/[NH+]=C\COC(F)(F)F>>BNC(C)OC(F)(F)F,-164 ± 3
[BH3-]/[NH+]=C\COC(F)(F)F>>[BH3-][NH+](C=C)OC(F)(F)F,+197 ± 3